Loss of acetylene: 4 computed examples (electronic energies, gas phase; products apart; closed-shell steps only; ±0.5 kcal/mol)

(reaction energy, barrier; kcal/mol)
C=CC1C=CCOC1=O → C#C.O=C1C=CCCO1: 34.6, 68.3
C=CSC1C=CCC1 → C#C.SC1C=CCC1: 38.2, 89.7
C=CC(BOC)C=C → C#C.C/C=C/BOC: 31.4, 65.7
C=CC/C=C(\C)CO → C#C.C=CC(C)CO: 38.9, 73.1